Lowest calculated barriers found (gas phase, electronic energies; closed-shell steps only)

Reactant: [CH2+]/C(=C/C(C)(C)C)C1CO1
Product: [CH2+]/C=C(\C1CO1)C(C)(C)C
Barrier: 137.5 ± 2.0 kcal/mol
Reaction energy: -5.9 ± 0.4 kcal/mol